[1,4] shift of a group: 5 computed examples (gas phase, no zero-point energy; closed-shell steps only; machine-learned potential)

(barrier, reaction energy; kcal/mol)
C=NN(C)SCC>>CCC/N=[N+](/C)[S-]  51.2 ± 0.5  -7.0 ± 0.5
C=C1CCC(C)=C=CO1>>C=[C-]/[O+]=C\C1=C(C)CC1  86.0 ± 0.4  54.6 ± 2.0
CC12CCN(S)C=C1O2>>CC12CC[N+]1(S)C=C2[O-]  25.2 ± 0.6  3.8 ± 0.6
BC1=CCO1>>C=CC1=[O+][BH2-]1  30.1 ± 0.3  -19.7 ± 0.3
C#CC/C=C(/[O-])O>>[CH-]=C(O)CC=C=O  41.7 ± 0.3  33.5 ± 0.3